[1,4] hydrogen shift, calculated reaction energy (gas phase, electronic energies; closed-shell steps only; from a machine-learned potential)

reaction energy in kJ/mol
- C=C(CC)N=C=C(C)S → C=C(CC)[NH+]=C=C(C)[S-]: 71 ± 3
- CN1CC=NC1(F)C=S → C[N+]1=CC=NC1(F)C[S-]: 98 ± 9
- CC1=CC(Br)=C=C1N(C)C → C=[N+](C)[c-]1cc(Br)cc1C: -169 ± 3
- CC1=C(F)OCP1C → CC1=P(C)=COC1F: 217 ± 9
- N=CC(N=S)C(=S)S → N=CC([NH+]=S)C(=S)[S-]: 16 ± 9
- C/N=C\C=C(\C=O)NN → C/N=C\C/C(=C\[O-])[NH+]=N: 42 ± 3
- CC12CC1=C2N(N)S → C[C@@]12C[C@@H]1/C2=[N+](/N)[S-]: -94 ± 3
- CC(=O)C(F)N=C=C(C)N → CC(=N)[C]NC(F)C(C)=O: 73 ± 3
- NNCSCC(=S)N=O → N[NH2+]CS/C=C(/[S-])N=O: 73 ± 9
- CO/C(C#CS)=C(/S)C=O → CO/C(C=C=[SH+])=C(/[S-])C=O: 135 ± 3